Calculated reactions, lowest barriers found (gas phase, no zero-point energy; products apart; closed-shell steps only; ±1.8 kJ/mol)

Reactions of C=C(C)C(C)(C)/N=C/N
- C=C(C)C(C)(C)NC=N: barrier 195 kJ/mol, reaction energy +3 kJ/mol  ([1,3] hydrogen shift)
- C=C1CC(N)NC1(C)C: barrier 258 kJ/mol, reaction energy -14 kJ/mol
Reactions of C=C(O)P(C)N
- CC(=O)P(C)N: barrier 244 kJ/mol, reaction energy -44 kJ/mol  ([1,3] hydrogen shift)
- C.C=C([O-])P=[NH2+]: barrier 253 kJ/mol, reaction energy +130 kJ/mol  (loss of methane)
- C=C=O.CPN: barrier 342 kJ/mol, reaction energy +89 kJ/mol  (loss of ketene)
- C.C=C(O)P=N: barrier 362 kJ/mol, reaction energy +82 kJ/mol  (loss of methane)